Calculated barriers (electronic energies, gas phase; relative to separate molecules; closed-shell steps only)

CSCN(N)C(N)(N)F
1. CSCN(N)C(=N)N.F; barrier 71 ± 3 kJ/mol
2. CSCN(N)C(=N)F.N; barrier 277 ± 3 kJ/mol
3. C=NN.C[S-].NC(=[NH2+])F; barrier 375 ± 9 kJ/mol

CC=C=C(O)CC(C)=N
1. C/C=C1/C(=O)CC1(C)N; barrier 108 ± 3 kJ/mol
2. C.C#CC(=O)CC(C)=N; barrier 349 ± 3 kJ/mol

CCNCNO.S=C1CCO1
1. CCNCNOC(=S)OCC; barrier 285 ± 3 kJ/mol

C/C=C(/OC(C)(O)F)C(O)=S
1. C/C=C(/OC(C)=O)C(O)=S.F; barrier 121 ± 3 kJ/mol
2. C/C=C(/OC(C)(O)F)C(=O)S; barrier 134 ± 3 kJ/mol
3. C=C/C(OC(C)(O)F)=C(/O)S; barrier 148 ± 3 kJ/mol
4. CC(=O)F.CCC(=O)C(O)=S; barrier 152 ± 3 kJ/mol
5. C/C=C(/O)C(O)=S.CC(=O)F; barrier 178 ± 3 kJ/mol
6. C=C(O)F.CCC(=O)C(O)=S; barrier 226 ± 3 kJ/mol

CC/C=C/N.C[C@@H]1O[C@H]1N=S
1. CCC1C(N)[N+]1([S-])C1OC1C; barrier 26 ± 9 kJ/mol

C/C=N/C1CC1
1. CC1CCC=N1; barrier 207 ± 9 kJ/mol
2. C/C=C/N=C/C; barrier 263 ± 9 kJ/mol
3. C=CNC1CC1; barrier 292 ± 2 kJ/mol
4. C=C(C)/N=C/C; barrier 304 ± 9 kJ/mol
5. C=C/N=C/CC; barrier 353 ± 2 kJ/mol

CC[C@@]1(C)C[C@@H](S)[C@H]1C
1. CCC(C)(CC)CC=S; barrier 271 ± 3 kJ/mol
2. CCC(C)(C)C(C)C=S; barrier 280 ± 3 kJ/mol

CNC1(F)CN1C
1. C/N=C1\CN1C.F; barrier 165 ± 2 kJ/mol
2. [CH2-]/[N+](C)=C(/F)NC; barrier 189 ± 2 kJ/mol
3. CNC1=CN1C.F; barrier 190 ± 2 kJ/mol
4. C/N=C(\F)CNC; barrier 191 ± 2 kJ/mol
5. C/N=C(/CF)NC; barrier 265 ± 2 kJ/mol